Calculated start, saddle point and product (gas phase, no zero-point energy; from a machine-learned potential, ±2 kJ/mol)

C=C(CC)B(C)C → C=C=CC.CBC

Reactant (Å):
C 1.52 -1.33 0.12
C 0.71 -0.30 -0.13
C 1.28 1.09 -0.28
C 1.15 1.94 0.98
B -0.84 -0.51 -0.30
C -1.34 -1.16 -1.64
C -1.83 -0.18 0.87
H 2.59 -1.20 0.22
H 1.15 -2.34 0.24
H 2.34 1.00 -0.54
H 0.80 1.61 -1.12
H 0.10 2.12 1.23
H 1.63 2.91 0.84
H 1.62 1.44 1.82
H -0.77 -0.83 -2.51
H -1.12 -2.24 -1.54
H -2.40 -1.06 -1.83
H -2.88 -0.22 0.59
H -1.62 0.77 1.36
H -1.66 -0.94 1.64

Transition state (Å), 181 kJ/mol above it:
C 1.21 -1.66 0.78
C 0.89 -0.52 0.21
C 1.14 0.76 -0.20
C 1.22 1.92 0.75
B -0.61 0.00 -0.45
C -0.83 -0.92 -1.75
C -1.66 0.01 0.76
H 2.21 -1.85 1.14
H 0.48 -2.45 0.88
H 1.54 0.91 -1.19
H -0.47 1.17 -0.84
H 0.63 1.74 1.64
H 0.90 2.85 0.28
H 2.27 2.03 1.05
H -0.01 -0.85 -2.47
H -0.94 -1.97 -1.47
H -1.74 -0.62 -2.27
H -2.64 0.32 0.40
H -1.40 0.68 1.58
H -1.77 -0.99 1.19

Product (Å), at 154 kJ/mol:
C 1.27 -1.77 0.86
C 1.43 -0.54 0.44
C 1.58 0.70 0.03
C 1.40 1.90 0.91
B -1.07 0.25 -0.78
C -0.96 -0.91 -1.82
C -1.79 0.07 0.60
H 2.10 -2.32 1.28
H 0.31 -2.26 0.79
H 1.87 0.86 -1.00
H -0.81 1.37 -1.14
H 1.09 1.61 1.91
H 0.64 2.56 0.50
H 2.33 2.46 0.98
H -0.13 -0.79 -2.52
H -0.94 -1.91 -1.39
H -1.87 -0.84 -2.43
H -2.84 0.32 0.42
H -1.45 0.77 1.37
H -1.76 -0.94 1.00

Changing bonds at start, saddle and product (Å; atoms numbered as listed): C2–B5 1.57, 1.72, 2.89; C3–H11 1.09, 1.78, 2.75; B5–H11 2.80, 1.24, 1.20


[SiH3]CN1CCCNC1=S → [SiH3]CN1CCCN=C1S ([1,3] hydrogen shift)

Reactant (Å):
Si -2.50 -1.16 0.83
C -0.71 -1.66 0.52
N 0.07 -0.55 -0.03
C 0.68 0.34 0.94
C 0.96 1.70 0.34
C 1.76 1.51 -0.93
N 1.04 0.59 -1.79
C 0.27 -0.44 -1.37
S -0.41 -1.48 -2.50
H -3.15 -0.77 -0.43
H -3.22 -2.28 1.46
H -2.51 -0.01 1.75
H -0.67 -2.49 -0.18
H -0.23 -1.97 1.45
H -0.00 0.43 1.78
H 1.61 -0.11 1.32
H 1.51 2.31 1.05
H 0.02 2.20 0.11
H 2.76 1.12 -0.69
H 1.89 2.45 -1.46
H 1.19 0.60 -2.78

Transition state (Å), 157 kJ/mol above it:
Si -2.49 -1.14 0.85
C -0.70 -1.65 0.52
N 0.10 -0.53 0.02
C 0.71 0.37 0.99
C 0.98 1.72 0.35
C 1.77 1.54 -0.94
N 1.10 0.59 -1.80
C 0.35 -0.36 -1.28
S -0.25 -1.32 -2.60
H -3.13 -0.73 -0.42
H -3.22 -2.26 1.46
H -2.50 0.01 1.78
H -0.67 -2.45 -0.21
H -0.23 -2.03 1.43
H 0.02 0.48 1.83
H 1.63 -0.07 1.38
H 1.53 2.35 1.05
H 0.03 2.21 0.13
H 2.79 1.20 -0.72
H 1.86 2.49 -1.47
H 0.72 -0.08 -2.98

Product (Å), at 73 kJ/mol:
Si -2.47 -1.13 0.76
C -0.68 -1.61 0.43
N 0.11 -0.46 -0.01
C 0.69 0.37 1.03
C 0.98 1.75 0.48
C 1.81 1.61 -0.78
N 1.22 0.71 -1.76
C 0.46 -0.22 -1.31
S -0.29 -1.32 -2.50
H -3.12 -0.74 -0.50
H -3.20 -2.25 1.39
H -2.49 0.03 1.69
H -0.63 -2.41 -0.31
H -0.21 -2.02 1.33
H -0.03 0.42 1.85
H 1.60 -0.10 1.42
H 1.50 2.34 1.23
H 0.04 2.25 0.25
H 2.82 1.25 -0.53
H 1.94 2.58 -1.26
H 0.32 -0.69 -3.51

Bond lengths, start to saddle to product (Å; atoms in order): N7–H21 1.00, 1.41, 2.42; S9–H21 2.63, 1.62, 1.34